Calculated start, saddle point and product (gas phase, no zero-point energy; ±0.8 kcal/mol)

C/C(Br)=C(\F)[C@@H]1C[C@H](C)C1 → C/C(Br)=C(F)/C=C/C(C)C

22
reactant, positions in Å
C 2.617 1.679 -2.260
C 2.099 1.200 -0.946
Br 3.174 1.652 0.544
C 0.970 0.518 -0.754
F 0.229 0.251 -1.860
C 0.346 0.001 0.481
C -1.090 0.472 0.826
C -1.388 -0.955 1.334
C -2.757 -1.543 1.084
C -0.200 -1.451 0.480
H 1.969 1.339 -3.063
H 3.624 1.302 -2.430
H 2.664 2.768 -2.276
H 1.013 0.161 1.322
H -1.191 1.306 1.517
H -1.653 0.679 -0.085
H -1.129 -1.024 2.392
H -2.799 -2.591 1.384
H -3.524 -1.005 1.639
H -3.006 -1.488 0.024
H 0.446 -2.230 0.878
H -0.539 -1.729 -0.518

22
transition state, 69.6 kcal/mol above the reactant
C 3.347 0.398 -2.507
C 2.647 0.385 -1.194
Br 3.636 1.054 0.264
C 1.381 -0.052 -0.976
F 0.727 -0.521 -2.071
C 0.624 -0.084 0.213
C -2.327 1.017 0.899
C -1.598 -0.166 1.474
C -2.517 -1.319 1.830
C -0.763 -0.402 0.218
H 2.684 0.032 -3.287
H 4.241 -0.225 -2.478
H 3.660 1.413 -2.755
H 1.080 0.340 1.096
H -3.398 0.986 0.740
H -1.844 1.985 0.928
H -0.968 0.090 2.327
H -1.949 -2.200 2.122
H -3.177 -1.045 2.653
H -3.141 -1.583 0.975
H -1.087 -1.264 -0.360
H -1.380 0.475 -0.396

22
product, -6.6 kcal/mol relative to the reactant
C 3.706 -0.289 -2.189
C 2.846 -0.006 -1.006
Br 3.764 0.607 0.526
C 1.515 -0.150 -0.959
F 0.918 -0.590 -2.090
C 0.604 0.095 0.137
C -2.682 1.232 0.792
C -1.676 0.147 1.174
C -2.402 -1.145 1.542
C -0.718 -0.096 0.050
H 3.105 -0.667 -3.009
H 4.467 -1.027 -1.935
H 4.220 0.617 -2.511
H 1.047 0.445 1.059
H -3.393 1.399 1.601
H -2.181 2.174 0.571
H -1.105 0.488 2.041
H -1.697 -1.927 1.816
H -3.077 -0.980 2.382
H -2.996 -1.503 0.700
H -1.143 -0.447 -0.885
H -3.245 0.933 -0.094

Bond lengths, start to saddle to product (Å; atoms in order): C6-C7 1.55, 3.22, 3.54; C10-H22 1.09, 1.24, 2.73; C7-H22 2.64, 1.69, 1.09


C=CC#N.[O-]O → OO.[CH-]=CC#N (hydrogen transfer between molecules)

10
reactant, positions in Å
C 0.314 -0.011 -0.461
C -0.359 -0.952 -1.138
C -1.242 -1.900 -0.525
N -1.968 -2.701 -0.105
H 0.954 0.651 -1.031
H 0.309 0.163 0.640
H -0.276 -1.059 -2.214
O 0.722 0.925 2.188
O 0.971 2.183 1.393
H 0.262 2.719 1.750

10
transition state, 4.9 kcal/mol above the reactant
C 0.260 0.074 -0.553
C -0.450 -0.896 -1.170
C -1.251 -1.851 -0.453
N -1.917 -2.653 0.059
H 0.800 0.687 -1.286
H 0.454 0.379 0.839
H -0.483 -1.050 -2.248
O 0.667 0.712 1.952
O 1.212 2.060 1.718
H 0.394 2.557 1.640

10
product, 1.9 kcal/mol relative to the reactant
C 0.298 0.302 -0.574
C -0.709 -0.385 -1.167
C -1.673 -1.146 -0.418
N -2.481 -1.778 0.128
H 0.896 0.792 -1.361
H 1.208 -0.177 1.065
H -0.890 -0.438 -2.242
O 1.573 0.087 1.957
O 0.964 1.416 1.991
H 0.498 1.347 1.119

Changing bonds at start, saddle and product (Å; atoms numbered as listed): C1-H6 1.11, 1.44, 1.93; H6-O8 1.77, 1.18, 1.00


C[S-].N#C/C=C\c1ccc(C#N)cc1 → CSC1C=C(C#N)C=C[C-]1/C=C\C#N (addition)

23
reactant, positions in Å
C 0.279 1.106 -1.202
C -0.232 1.629 -2.333
C -1.597 1.586 -2.745
N -2.698 1.572 -3.113
C -0.400 0.364 -0.136
C -1.695 -0.167 -0.227
C -2.242 -0.864 0.837
C -1.501 -1.041 2.010
C -2.075 -1.763 3.108
N -2.546 -2.350 3.990
C -0.206 -0.525 2.107
C 0.341 0.169 1.039
H 1.347 1.286 -1.014
H 0.433 2.154 -3.005
H -2.278 -0.048 -1.127
H -3.238 -1.277 0.768
H 0.367 -0.677 3.010
H 1.357 0.567 1.078
C 3.363 -0.499 -0.604
S 3.525 1.237 -0.068
H 2.368 -0.712 -1.015
H 3.524 -1.192 0.225
H 4.089 -0.741 -1.383

23
transition state, 9.8 kcal/mol above the reactant
C 0.339 1.631 -1.195
C -0.236 1.987 -2.382
C -1.497 1.562 -2.870
N -2.529 1.255 -3.314
C -0.075 0.745 -0.156
C -1.183 -0.128 -0.259
C -1.582 -0.924 0.784
C -0.884 -0.820 2.023
C -1.360 -1.555 3.158
N -1.764 -2.149 4.069
C 0.208 -0.004 2.162
C 0.750 0.701 1.030
H 1.301 2.100 -1.009
H 0.293 2.670 -3.030
H -1.742 -0.163 -1.184
H -2.432 -1.585 0.697
H 0.711 0.066 3.116
H 1.324 1.589 1.252
C 2.082 -1.528 -0.623
S 2.725 -0.359 0.592
H 1.177 -1.110 -1.074
H 1.841 -2.489 -0.171
H 2.817 -1.675 -1.414

23
product, 6.6 kcal/mol relative to the reactant
C 0.277 1.883 -1.115
C -0.303 2.303 -2.292
C -1.406 1.704 -2.939
N -2.311 1.235 -3.505
C -0.018 0.844 -0.208
C -1.126 -0.022 -0.321
C -1.466 -0.930 0.654
C -0.712 -0.922 1.871
C -1.164 -1.722 2.975
N -1.535 -2.375 3.858
C 0.390 -0.135 2.040
C 0.965 0.617 0.899
H 1.147 2.473 -0.836
H 0.118 3.157 -2.799
H -1.761 0.060 -1.194
H -2.331 -1.569 0.559
H 0.906 -0.115 2.990
H 1.422 1.552 1.230
C 1.772 -1.760 -0.385
S 2.540 -0.291 0.315
H 1.080 -1.473 -1.176
H 1.236 -2.315 0.383
H 2.564 -2.380 -0.798

Bond lengths, start to saddle to product (Å; atoms in order): C12-S20 3.54, 2.28, 1.91